Lowest calculated barriers found (electronic energies, gas phase; products apart; closed-shell steps only; from a machine-learned potential, ±0.6 kcal/mol)

O=C1SC(F)=C1CO
1. O=C=C(CO)C(F)=S; activation energy 1.8 kcal/mol; ΔE -6.3 kcal/mol
2. O=C=S.OCC#CF; activation energy 67.5 kcal/mol; ΔE +23.1 kcal/mol

* * *

CC/C=C(\Cl)OC=O
1. CCCC(=O)Cl.[C-]#[O+]; activation energy 39.3 kcal/mol; ΔE -14.6 kcal/mol
2. CCC=C=O.O=CCl; activation energy 54.6 kcal/mol; ΔE +16.5 kcal/mol
3. CC/C=C(/O)Cl.[C-]#[O+]; activation energy 58.1 kcal/mol; ΔE +5.2 kcal/mol
4. CCC#CCl.O=CO; activation energy 63.8 kcal/mol; ΔE +29.9 kcal/mol

* * *

CCC(N(C)C)N(C)N
1. CC[CH-][NH+](C)C.CN=N; activation energy 72.6 kcal/mol; ΔE +77.9 kcal/mol
2. C=NC(CC)N(C)C.N; activation energy 79.6 kcal/mol; ΔE -11.0 kcal/mol

* * *

COCO/N=C\C(C)=O
1. COCO/C(C)=C\N=O; activation energy 60.5 kcal/mol; ΔE +21.8 kcal/mol

* * *

OC1(CCl)CCNC=N1
1. N=CNCCC(=O)CCl; activation energy 44.1 kcal/mol; ΔE +7.5 kcal/mol
2. ClCC1=NC=NCC1.O; activation energy 57.2 kcal/mol; ΔE +18.9 kcal/mol
3. C=C.N=C/N=C(\O)CCl; activation energy 58.5 kcal/mol; ΔE +30.9 kcal/mol
4. Cl/C=C1\CCNC=N1.O; activation energy 66.5 kcal/mol; ΔE +15.9 kcal/mol
5. ClCC1=CCNC=N1.O; activation energy 73.4 kcal/mol; ΔE +17.9 kcal/mol
6. CCl.O=C1CCNC=N1; activation energy 86.0 kcal/mol; ΔE +10.0 kcal/mol
7. CCN/C=N\C(=O)CCl; activation energy 86.7 kcal/mol; ΔE +6.6 kcal/mol

* * *

C=NC1CNC(OC)=N1
1. C=[NH+]C1CN=C(OC)[N-]1; activation energy 51.0 kcal/mol; ΔE +42.6 kcal/mol
2. C#N.COC1N=CCN1; activation energy 58.5 kcal/mol; ΔE +19.3 kcal/mol
3. CO[C@]12C=N[C@H](CN1)N2; activation energy 59.8 kcal/mol; ΔE +9.9 kcal/mol
4. C=N.COc1ncc[nH]1; activation energy 64.2 kcal/mol; ΔE +8.5 kcal/mol
5. C=NC1CN=C(OC)N1; activation energy 90.4 kcal/mol; ΔE +0.6 kcal/mol